Loss of water: 6 computed examples (electronic energies, gas phase; products apart; closed-shell steps only; machine-learned potential)

reaction energy, barrier in kcal/mol
CC=C=CC(Cl)CO | C=C(Cl)C=C=CC.O | 10 ± 1 | 75 ± 1
CC/C(C)=C(/C=O)NO | C/C=C(/C)C(=N)C=O.O | -26 ± 1 | 50 ± 2
CCSC(C)(CC)CN(C)O | CCSC(C)(/C=N/C)CC.O | -27 ± 1 | 59 ± 1
O[C@]1(CF)C[C@@H]1O[SiH3] | FCC1=CC1O[SiH3].O | 33 ± 1 | 80 ± 1
CC(C)=C(C)C(Cl)CO | C=C(Cl)C(C)=C(C)C.O | 12 ± 1 | 75 ± 1
COCNC(=O)C(N)CCO | C=CC(N)C(=O)NCOC.O | 11 ± 1 | 70 ± 1